Loss of hydrogen bromide, calculated (gas phase, no zero-point energy; products apart; closed-shell steps only)

(barrier, reaction energy; kcal/mol)
- ClC1=CNOC1(Cl)Br → Br.Clc1cnoc1Cl: 18.2 ± 0.6, -10.7 ± 0.7
- OC1=NC(Br)NC1 → Br.OC1=NC=NC1: 14.1 ± 0.5, 11.6 ± 0.5
- C=C(Br)NCNC → Br.C=C=NCNC: 36.7 ± 0.6, 24.7 ± 0.6
- C/N=C/OC1=C(Br)NCC1=N → Br.C/N=C/OC1=C=NCC1=N: 77.6 ± 2.1, 75.2 ± 2.1
- C=C(/C=N/SC)CCBr → Br.C=CC(=C)/C=N/SC: 58.7 ± 0.7, 23.0 ± 0.6
- CC(C)C(C)C(=S)Br → Br.CC(=C=S)C(C)C: 40.6 ± 0.6, 22.8 ± 0.6
- O=CCCC(=O)Br → Br.O=C=CCC=O: 42.8 ± 0.5, 30.6 ± 0.5
- C/C(Br)=C(\Br)CC(=O)/C=C\Br → Br.CC(Br)=C=CC(=O)/C=C\Br: 66.2 ± 0.8, 31.8 ± 0.8
- CC/C(CBr)=N/CF → Br.C=C(CC)/N=C\F: 51.6 ± 0.6, 14.1 ± 0.6
- COCC(=O)CCC(=O)Br → Br.COCC(=O)CC=C=O: 44.1 ± 0.7, 32.5 ± 0.7
- C[C@@H](C(=O)Cl)[C@@H](O)Br → Br.CC(C=O)C(=O)Cl: 34.1 ± 0.6, 14.0 ± 0.6
- CCC(Br)(CF)OC(N)N → Br.C/C=C(/CF)OC(N)N: 30.4 ± 0.7, 19.6 ± 0.7